Calculated relative energies of isomers, eV (gas phase, no zero-point energy; best shapes found; from a machine-learned potential, ±0.03 eV)

CS[C@@H](N)[C@@H](C)C=O < CS[C@H]1NOC[C@@H]1C < C=C(C)C(NO)SC
0.00, 1.45, 1.87

---

CC[C@H]1CS[C@H](NC)C1 < CC[C@H]1CN[C@@H](SC)C1 < CS[C@H]1CC[C@H](C)N1C < C/C=C/CC(NC)SC
0.00, 0.10, 0.21, 0.81